Computed reactions and barriers (electronic energies, gas phase; relative to separate molecules)

C1=C(C=[C:2]=[O:1])C1.CN(N)CC[SH:3]>>CN(N)CC[S:3]/[C:2](=C/C1=CC1)[OH:1]
broken S3–H4; formed O1–H4, C2–S3
Ea = 31.8 ± 0.8 kcal/mol   ΔE -22.9 ± 0.8 kcal/mol

CN(N)[CH2:3]CS.O=[C:1]=CC1=[CH:2]C1>>CN(N)[CH:3](CS)[C:1](=O)C=C1C[CH2:2]1
broken C3–H4; formed C1–C3, C2–H4
Ea = 38.6 ± 2.2 kcal/mol   ΔE -40.3 ± 0.8 kcal/mol